Calculated start, saddle point and product (gas phase, electronic energies; machine-learned potential, ±0.03 eV)

C[C@H]1C=CCO[C@@]1(Cl)SN → C=C/C=C/C.NSC(=O)Cl (retro-[4+2] cycloaddition)

Start (Å)
C 0.967 0.859 -1.354
C 0.601 0.495 0.074
C -0.351 1.477 0.698
C -0.831 1.186 1.905
C -0.430 -0.147 2.452
O -0.598 -1.153 1.441
C 0.048 -0.938 0.238
Cl 1.460 -2.076 0.098
S -1.266 -1.425 -0.929
N -0.416 -1.737 -2.352
H 1.456 1.832 -1.360
H 0.073 0.926 -1.972
H 1.638 0.125 -1.792
H 1.517 0.502 0.675
H -0.612 2.380 0.163
H -1.513 1.826 2.446
H 0.611 -0.147 2.789
H -1.060 -0.473 3.273
H -0.457 -2.709 -2.611
H -0.699 -1.140 -3.113

Saddle point (Å), 1.80 eV above the start
C 1.176 0.834 -1.277
C 0.657 0.579 0.111
C -0.388 1.370 0.604
C -0.892 1.206 1.891
C -0.319 0.276 2.727
O -0.576 -1.378 1.450
C -0.102 -1.237 0.308
Cl 1.436 -2.186 -0.042
S -1.381 -1.481 -0.961
N -0.534 -1.568 -2.409
H 1.912 1.639 -1.249
H 0.370 1.141 -1.943
H 1.652 -0.050 -1.689
H 1.420 0.292 0.826
H -0.961 1.961 -0.103
H -1.859 1.623 2.137
H 0.729 0.029 2.673
H -0.840 -0.068 3.607
H -0.582 -2.481 -2.833
H -0.775 -0.837 -3.057

Product (Å), +0.26 eV from the start
C 1.453 1.112 -1.676
C 0.935 1.113 -0.275
C -0.312 1.449 0.075
C -0.836 1.420 1.444
C -0.401 0.617 2.420
O -0.835 -3.050 2.028
C -0.475 -2.641 0.973
Cl 1.236 -2.542 0.534
S -1.641 -2.074 -0.222
N -0.709 -1.612 -1.525
H 2.326 1.758 -1.772
H 0.695 1.462 -2.378
H 1.763 0.108 -1.968
H 1.630 0.814 0.502
H -0.993 1.799 -0.696
H -1.651 2.103 1.657
H 0.380 -0.113 2.253
H -0.828 0.666 3.412
H -0.928 -2.114 -2.370
H -0.670 -0.611 -1.647

Bond lengths, start to saddle to product (Å; atoms in order): C2–C7 1.55, 1.98, 4.20; C5–O6 1.44, 2.10, 3.71


C[C@H]1CC(=O)[C@](N)(C=C=N)S1 → CC(S)CC(=O)C(=N)C=C=N

Start (Å)
C -2.639 0.124 1.102
C -1.280 0.249 0.442
C -0.113 -0.119 1.358
C 0.965 -0.813 0.546
O 1.872 -1.450 1.015
C 0.715 -0.707 -0.966
N 1.428 -1.718 -1.681
C 1.068 0.664 -1.480
C 1.690 1.550 -0.740
N 2.126 2.399 0.031
S -1.132 -0.892 -0.976
H -2.701 0.799 1.956
H -2.802 -0.894 1.454
H -3.437 0.381 0.407
H -1.146 1.258 0.053
H 0.316 0.750 1.860
H -0.435 -0.825 2.124
H 1.186 -1.719 -2.661
H 1.253 -2.635 -1.291
H 0.801 0.916 -2.498
H 3.140 2.452 0.085

Saddle point (Å), 1.73 eV above the start
C -2.668 0.021 1.269
C -1.447 -0.158 0.390
C -0.139 -0.229 1.160
C 0.812 -0.992 0.261
O 1.714 -1.730 0.663
C 1.108 -0.466 -1.140
N 1.157 -1.317 -2.123
C 1.559 0.870 -1.362
C 1.813 1.705 -0.354
N 1.940 2.525 0.513
S -1.385 -1.768 -0.471
H -2.622 0.968 1.814
H -2.730 -0.795 1.988
H -3.576 0.014 0.668
H -1.411 0.653 -0.344
H 0.265 0.732 1.502
H -0.269 -0.868 2.033
H 1.521 -1.076 -3.028
H 0.661 -2.189 -1.982
H 1.782 1.224 -2.359
H 2.794 2.644 1.042

Product (Å), +0.33 eV from the start
C -3.084 -0.472 0.645
C -1.619 -0.629 0.267
C -0.749 0.391 1.010
C 0.681 0.339 0.553
O 1.562 -0.176 1.211
C 1.014 0.909 -0.809
N 0.069 1.524 -1.422
C 2.363 0.715 -1.315
C 3.386 0.220 -0.632
N 4.421 -0.072 -0.070
S -1.171 -2.357 0.642
H -3.431 0.523 0.372
H -3.218 -0.608 1.717
H -3.699 -1.203 0.124
H -1.509 -0.471 -0.804
H -1.156 1.382 0.807
H -0.769 0.185 2.079
H 0.393 1.877 -2.322
H 0.146 -2.250 0.435
H 2.565 0.990 -2.342
H 4.679 -1.049 -0.004

Bond lengths, start to saddle to product (Å; atoms in order): C6–S11 1.86, 2.89, 4.19; N7–H19 1.01, 1.01, 4.21; S11–H19 2.97, 2.58, 1.34